Calculated relative energies of isomers, kcal/mol (gas phase, no zero-point energy; best shapes found; machine-learned potential, ±0.6 kcal/mol)

| isomer | energy |
|---|---|
| CN[C@H]1CS[C@H](C)/C1=C/S | 0 |
| C/C=C(\C=S)C(CS)NC | 11 |
| C=C/C(=C\S)C(CS)NC | 16 |

---

| isomer | energy |
|---|---|
| S[C@H]1CC[C@@H]2N=CC=C12 | 0 |
| C/C=C(\S)C1=CN=CC1 | 6 |
| C=C/C(S)=C1/C=NCC1 | 8 |
| C=C/C=C1\C=NC(S)C1 | 9 |
| C=C[C@H]1S[C@]12C=NCC2 | 10 |
| C=CC(S)C1=CCN=C1 | 12 |
| C=CC(S)C1=CN=CC1 | 13 |
| C=C[C@H](S)[C@H]1C=CN=C1 | 17 |
| C=C1[C@H](S)[C@@]12C=NCC2 | 32 |

---

| isomer | energy |
|---|---|
| C=C(N)OCC(=N)SSC | 0 |
| C=C1OCC1(NN)SSC | 37 |
| CSS[C@]12CO[C@@]1(C)N2N | 47 |

---

| isomer | energy |
|---|---|
| C#CCNC(F)CN | 0 |
| C=C1CN1C(F)CN | 6 |
| CC1=[N+]([C-](F)CN)C1 | 44 |